Calculated reactions (gas phase, no zero-point energy; relative to separate molecules; closed-shell steps only)

CC1(C)CC[O:1][C:2]1(F)[SiH2:3]N → CC1(C)CC[O:1][Si@H:3](N)[C@@H:2]1F (rearrangement): broken O1–C2, Si3–H4; formed O1–Si3, C2–H4; activation energy 53 ± 1 kcal/mol

CC1(C)CC[O:1][C:2]1(F)[SiH2:3]N → CC(C)(CC[OH:1])/[C:2](F)=[SiH:3]/N (rearrangement): broken O1–C2, Si3–H4; formed O1–H4; activation energy 73 ± 1 kcal/mol

CC1(C)CCO[C:1]1(F)[SiH2:2][NH2:3] → CC1(C)CCO[CH:1]1F.[SiH2:2]=[NH:3] (fragmentation): broken C1–Si2, N3–H4; formed C1–H4; activation energy 94 ± 1 kcal/mol


CN[C:1](C[OH:3])(N=[C:4]=NS)[Cl:2] → CN[C:1]1=N/[C:4](=N/S)[O:3]C1.[ClH:2] (loss of hydrogen chloride): broken C1–Cl2, O3–H5; formed Cl2–H5, O3–C4; activation energy 7 ± 1 kcal/mol

C[NH:1][C:2](Cl)(CO)[N:3]=C=[N:4]S → C/[N:1]=[C:2](\Cl)CO.S[NH:4]C#[N:3] (fragmentation): broken N1–H5, C2–N3; formed N4–H5; activation energy 31 ± 1 kcal/mol

CN[C:1](Cl)([CH2:2]O)[N:3]=C=NS → CN/[C:1](Cl)=[CH:2]/O.SN=C=[NH:3] (fragmentation): broken C1–N3, C2–H4; formed N3–H4; activation energy 45 ± 1 kcal/mol

CN[C:1](N=[C:5]=NS)([Cl:2])[CH2:3][OH:4] → CN/[CH:1]=N/[C:5](=N/S)[Cl:2].[CH2:3]=[O:4] (loss of formaldehyde): broken C1–Cl2, C1–C3, O4–H6; formed C1–H6, Cl2–C5; activation energy 53 ± 1 kcal/mol

CNC(Cl)(CO)N=C=[N:1][SH:2] → CNC(Cl)(CO)N=C=[NH+:1][S-:2] ([1,2] hydrogen shift): broken S2–H3; formed N1–H3; activation energy 55 ± 1 kcal/mol


C/C(=C/[NH:1]C)C(O)=[S:2] → CC(/C=[N:1]/C)=C(\O)[SH:2] ([1,5] hydrogen shift): broken N1–H3; formed S2–H3; activation energy 19 ± 1 kcal/mol

CN/C=C(/C)C([OH:1])=[S:2] → CN/C=C(/C)C(=[O:1])[SH:2] ([1,3] hydrogen shift): broken O1–H3; formed S2–H3; activation energy 28 ± 1 kcal/mol

C/C(=C/[NH:1]C)[C:2](=S)[OH:3] → CC(/C=[N:1]/C)=[C:2]=S.[OH2:3] (loss of water): broken N1–H4, C2–O3; formed O3–H4; activation energy 43 ± 1 kcal/mol

C[NH:1]/C=[C:2](/C)C([OH:3])=[S:4] → C/[N:1]=C/[CH:2](C)C(=[O:3])[SH:4] (rearrangement): broken N1–H5, O3–H6; formed C2–H6, S4–H5; activation energy 53 ± 1 kcal/mol

C/C(=C/[NH:2][CH3:1])C(O)=[S:3] → C/C(C=[NH:2])=C(\O)[S:3][CH3:1] ([1,5] shift of a group): broken C1–N2; formed C1–S3; activation energy 75 ± 1 kcal/mol


C/[CH:1]=[N:2]\C(=O)O.O=C(F)C1=NN([SH:3])S1 → C[CH2:1][N:2](C(=O)O)[S:3]N1N=C(C(=O)F)S1 (addition): broken S3–H4; formed C1–H4, N2–S3; activation energy 42 ± 1 kcal/mol

O=C(F)C1=NN([SH:3])S1.O=C(O)/N=[CH:2]\[CH3:1] → O=C(O)/N=[CH:2]\[S:3]N1N=C(C(=O)F)S1.[CH4:1] (exchange): broken C1–C2, S3–H4; formed C1–H4, C2–S3; activation energy 70 ± 1 kcal/mol


N1[PH:3]2=C3[NH:2][CH2:1][C:4]132 → N1[PH:3]C(=[NH:2])[C:4]1=[CH2:1] (rearrangement): broken C1–N2, P3–C4; activation energy 30 ± 1 kcal/mol

C1NC2=[PH:1]3[NH:2][C:3]123 → C1NC(=[PH:1])[C:3]1=[NH:2] (rearrangement): broken P1–N2, P1–C3; activation energy 33 ± 1 kcal/mol

N1[CH2:1][C:4]23N[PH:3]2=[C:2]13 → N1[CH2:1][C:2]12[PH:3]N[C:4]2 (rearrangement): broken C1–C4, P3–C4; formed C1–C2; activation energy 33 ± 1 kcal/mol

C1N[C:1]2=[PH:2]3N[C:3]123 → C1N[CH:1]2[P:2]=[NH+][C-:3]12 (rearrangement): broken P2–C3, P2–H4; formed C1–H4; activation energy 35 ± 1 kcal/mol


O=CC(C#C[OH:2])(CO)[NH2:1] → O=CC(C#C[O-:2])(CO)[NH3+:1] ([1,5] hydrogen shift): broken O2–H3; formed N1–H3; activation energy 34 ± 1 kcal/mol

OC[C:2](C#C[OH:3])([NH2:1])[CH:4]=[O:5] → OC[C:2](=C=C=[O:3])[CH:4]([NH2:1])[OH:5] (rearrangement): broken N1–C2, O3–H6; formed N1–C4, O5–H6; activation energy 36 ± 1 kcal/mol

N[C:1](C#[C:2]O)(C=O)[CH2:3][OH:4] → N[C:1](=C=[CH:2]O)C=O.[CH2:3]=[O:4] (loss of formaldehyde): broken C1–C3, O4–H5; formed C2–H5; activation energy 40 ± 1 kcal/mol

NC(C=O)(C[OH:2])[C:1]#CO → N[C@]1(C=O)C[O:2][C@H:1]1[C]O (rearrangement): broken O2–H3; formed C1–O2, C1–H3; activation energy 69 ± 1 kcal/mol


CC[C@@H](C)[C@@:1](C)([SiH3:2])[CH2:3]O → CCC(C)[C:1](C)=[SiH2:2].O[CH3:3] (loss of methanol): broken C1–C3, Si2–H4; formed C3–H4; activation energy 84 ± 2 kcal/mol

CC[C@@H](C)[C@@:1](C)([SiH3])[CH2:2][OH:3] → CC[C@@H](C)[C@@H:1](C)[SiH3].[CH2:2]=[O:3] (loss of formaldehyde): broken C1–C2, O3–H4; formed C1–H4; activation energy 93 ± 1 kcal/mol

CC[C@@H:1]([CH3:2])[C@@:3](C)([SiH3])CO → CC[CH:1]=[CH2:2].C[CH:3]([SiH3])CO (fragmentation): broken C1–C3, C2–H4; formed C3–H4; activation energy 105 ± 1 kcal/mol


CC(C)(C)[CH:1]1C=CO/[C:2]1=C1/C=CC=[O+]1 → CC(C)(C)[C:1]1=CC=[O+][CH:2]1c1ccco1 ([1,2] hydrogen shift): broken C1–H3; formed C2–H3; activation energy 29 ± 1 kcal/mol